Lowest calculated barriers found (gas phase, no zero-point energy; products apart)

{"reactant": "C#COCC(S)C#N", "reactions_kcal_mol": [{"product": "C=C(S)C#N.C=C=O", "barrier": 33.0, "reaction_energy": -21.4, "error": 0.6, "type": "loss of ketene"}, {"product": "N#CC1CO[C]CS1", "barrier": 40.4, "reaction_energy": 5.6, "error": 0.6}, {"product": "C=C1OCC(C#N)S1", "barrier": 42.5, "reaction_energy": -44.4, "error": 0.6}, {"product": "C#COCC1SC1=N", "barrier": 63.7, "reaction_energy": 17.3, "error": 0.6}, {"product": "N#CC(S)CC=C=O", "barrier": 66.4, "reaction_energy": -41.8, "error": 0.6, "type": "[1,3] shift of a group"}]}
{"reactant": "C=C(C)SC1CS1", "reactions_kcal_mol": [{"product": "C[C-]1CCC2S[S+]12", "barrier": 39.4, "reaction_energy": 4.5, "error": 0.5}, {"product": "C=C(C)/[S+]=C/C[S-]", "barrier": 46.3, "reaction_energy": 41.0, "error": 2.1, "type": "ring opening"}, {"product": "C=C(C)SCC=S", "barrier": 51.5, "reaction_energy": 0.5, "error": 0.5}, {"product": "C=C(C)CC1SS1", "barrier": 57.6, "reaction_energy": -6.7, "error": 2.1}, {"product": "C=C(C)SC(=C)S", "barrier": 63.0, "reaction_energy": 0.6, "error": 2.1}]}
{"reactant": "CC[C@@]1(C(=O)Cl)OCO[C@@H]1O", "reactions_kcal_mol": [{"product": "CC[C@@]12OCO[C@@H]1OC2=O.Cl", "barrier": 33.7, "reaction_energy": 10.2, "error": 0.8, "type": "loss of hydrogen chloride"}, {"product": "CCC(C=O)(OCO)C(=O)Cl", "barrier": 47.4, "reaction_energy": 9.4, "error": 0.8}, {"product": "CC/C(=C(/O)Cl)C(O)OC=O", "barrier": 66.3, "reaction_energy": -1.5, "error": 0.8}, {"product": "C/C=C(/C(=O)Cl)C(O)OCO", "barrier": 81.3, "reaction_energy": 8.5, "error": 0.8}]}
{"reactant": "C=C(C)CC(O)CCC", "reactions_kcal_mol": [{"product": "C=C(C)C.CCCC=O", "barrier": 45.4, "reaction_energy": 13.9, "error": 0.4}, {"product": "C=C(C)/C=C\\CCC.O", "barrier": 71.3, "reaction_energy": 14.3, "error": 0.4, "type": "loss of water"}, {"product": "CCC[C@@H]1C[C@@H](C)CO1", "barrier": 79.2, "reaction_energy": -6.5, "error": 0.4}, {"product": "C=C(C)CC=O.CCC", "barrier": 90.4, "reaction_energy": 15.0, "error": 0.4}]}